Calculated reaction energies (gas phase, electronic energies; products apart; ±0.5 kcal/mol)

Reactions of N#C/C(=C/N)CO
1. C=C(C#N)C=N.O; ΔE = 15.5 kcal/mol  (loss of water)
2. N#CC(C=N)CO; ΔE = 4.7 kcal/mol
3. C=O.N=C=C=CN; ΔE = 59.3 kcal/mol  (loss of formaldehyde)